Calculated reactions, lowest barriers found (electronic energies, gas phase; products in contact; ±0.6 kcal/mol)

reactant: O=S(=O)([O-])OCCO
product: C=CO.O=S(=O)([O-])O
reaction energy: 0.5 kcal/mol
barrier: 53.2 kcal/mol

reactant: O=S(=O)([O-])OCCO
product: O=S1(=O)OCCO1.[OH-]
reaction energy: 58.3 kcal/mol
barrier: 60.2 kcal/mol

reactant: O=S(=O)([O-])OCCO
product: C=COS(=O)(=O)[O-].O
reaction energy: 1.0 kcal/mol
barrier: 73.5 kcal/mol

reactant: O=S(=O)([O-])OCCO
product: CC(O)OS(=O)(=O)[O-]
reaction energy: -10.7 kcal/mol
barrier: 88.7 kcal/mol